Easiest reactions found, calculated (gas phase, electronic energies; reactants and products apart; closed-shell steps only)

CCCC#CS.N/C=C(\N)Br
  CCCC(=C=S)[C@@H](N)[C@H](N)Br   barrier 52 ± 3 kJ/mol, reaction energy -158 ± 3 kJ/mol
  CCC/C=C(\S)C(N)(Br)C=N   barrier 131 ± 3 kJ/mol, reaction energy -175 ± 3 kJ/mol
  CCC/C(=C\S)C(N)C(=N)Br   barrier 137 ± 3 kJ/mol, reaction energy -177 ± 3 kJ/mol


C1=CC2=C(C2)O1.NCC1C=NO1
  NCC1=CN([C@@]23C=CO[C@@H]2C3)O1   barrier 75 ± 4 kJ/mol, reaction energy -236 ± 4 kJ/mol
  NC[C@@H]1C=N[C@@]23C=CO[C@@]2(C3)O1   barrier 108 ± 9 kJ/mol, reaction energy -471 ± 4 kJ/mol


CC(C)(F)C1CNO1
  C=N.CC(C)(F)C=O   barrier 164 ± 9 kJ/mol, reaction energy -111 ± 2 kJ/mol
  C=C(C)C1CNO1.F   barrier 256 ± 2 kJ/mol, reaction energy 79 ± 2 kJ/mol
  CC(C)=C1CNO1.F   barrier 269 ± 2 kJ/mol, reaction energy 59 ± 2 kJ/mol
  CC(C)(F)C(O)C=N   barrier 381 ± 2 kJ/mol, reaction energy -201 ± 2 kJ/mol


CCC#CC(C)(Cl)CC(=O)S
  CCC#CC(C)(Cl)CC(O)=S   barrier 133 ± 3 kJ/mol, reaction energy 11 ± 3 kJ/mol
  CC/C=C1/OC(=S)CC1(C)Cl   barrier 245 ± 3 kJ/mol, reaction energy -76 ± 3 kJ/mol
  CC/C=C1/SC(=O)CC1(C)Cl   barrier 254 ± 3 kJ/mol, reaction energy -130 ± 3 kJ/mol
  CCC#CC(C)(Cl)/C=C(\O)S   barrier 294 ± 3 kJ/mol, reaction energy 84 ± 3 kJ/mol


NC1CNOC(=S)O1
  N=CCNOC(=O)S   barrier 83 ± 2 kJ/mol, reaction energy -7 ± 2 kJ/mol


C#C[C@@](C)(NC)[C@@](N)(S)ON
  C#C[C@@](C)(NC)[C@@]([NH3+])([S-])ON   barrier 134 ± 3 kJ/mol, reaction energy 26 ± 3 kJ/mol
  C[NH+]1[C-]2CSC(N)(ON)C21C   barrier 234 ± 9 kJ/mol, reaction energy 53 ± 3 kJ/mol
  C#C.C=C(NC)C(N)(S)ON   barrier 243 ± 3 kJ/mol, reaction energy 85 ± 3 kJ/mol


CS[C@@H]1[C@H]2CN21.[SH+]=CC=[B-]1CC1
  C=C.CS[C@@H]1[C@H]2/[B-](=C\C=[SH+])CN12   barrier 40 ± 4 kJ/mol, reaction energy -107 ± 4 kJ/mol


C#C[Si]1(C)C=C(N)[Si]1(C)C
  C=C1[C@@H]2C(=N)[Si](C)(C)[Si@]12C   barrier 235 ± 3 kJ/mol, reaction energy 81 ± 3 kJ/mol
  C#C[Si]1(C)[C-]=C([NH3+])[Si]1(C)C   barrier 318 ± 3 kJ/mol, reaction energy 277 ± 3 kJ/mol
  C#C[Si@@]1(C)[C@@H](C=N)[Si]1(C)C   barrier 323 ± 3 kJ/mol, reaction energy 84 ± 3 kJ/mol